Calculated barriers (gas phase, no zero-point energy; machine-learned potential, ±1.5 kJ/mol)

{
 "reactant": "C[C@H]1[C@H](C)C(=O)C[C@@H]1O",
 "reactions_kj_mol": [
  {
   "product": "C=C(O)[C@@H](C)[C@H](C)C=O",
   "barrier": 207
  },
  {
   "product": "C[C@@H]1[C@@H]2C[C@@](O)(O2)[C@H]1C",
   "barrier": 297
  },
  {
   "product": "CC1=CCC(=O)C1C.O",
   "barrier": 300,
   "type": "loss of water"
  },
  {
   "product": "C=CC(O)C/C(O)=C\\C",
   "barrier": 306
  },
  {
   "product": "C[C@H]1[C@H](C)C(O)=C[C@@H]1O",
   "barrier": 311,
   "type": "[1,3] hydrogen shift"
  },
  {
   "product": "CC1=C(O)C[C@H](O)[C@H]1C",
   "barrier": 327,
   "type": "[1,3] hydrogen shift"
  },
  {
   "product": "CCC(C)C(=O)CC=O",
   "barrier": 367
  }
 ]
}